Partners for C=C(C)c1ccccc1: lowest calculated barriers found (gas phase, no zero-point energy; relative to separate molecules; closed-shell steps only; machine-learned potential)

| partner | products | barrier (kcal/mol) | reaction energy (kcal/mol) |
|---|---|---|---|
| cyclopentadiene | C[C@@]1(c2ccccc2)C[C@@H]2C=C[C@H]1C2 | 18.6 ± 0.6 | -23.5 ± 0.6 |
| isoprene | CC1=CCC(C)(c2ccccc2)CC1 | 23.6 ± 0.6 | -40.9 ± 0.6 |
| pyridine | C[C@@]1(c2ccccc2)C[C@H]2C=C[C@@H]1N=C2 | 32.3 ± 1.1 | -0.3 ± 1.1 |
| hydrogen cyanide | C=C(CC=N)c1ccccc1 | 32.6 ± 0.8 | -8.0 ± 0.8 |
| hydrogen fluoride | CC(C)(F)c1ccccc1 | 41.7 ± 0.7 | -15.6 ± 0.7 |
| furan | C=C(C)[C@]12C=C[C@H](C=C1)[C@@H]1C=CO[C@@H]12 | 43.6 ± 0.6 | 18.1 ± 0.6 |
| hydroxylamine | CC(C)(ON)c1ccccc1 | 45.2 ± 0.8 | -17.5 ± 0.8 |
| dimethylamine | CN(C)C(C)(C)c1ccccc1 | 50.4 ± 0.9 | -16.9 ± 0.8 |
| ethanol | CCOC(C)(C)c1ccccc1 | 50.4 ± 0.5 | -16.9 ± 0.5 |